Lowest calculated barriers found (gas phase, electronic energies; products apart; from a machine-learned potential)

**S=N[C@@]12CC[C@@H](CO1)N2**

| product | barrier (kJ/mol) | reaction energy (kJ/mol) |
|---|---|---|
| [O-]CC1CCC(N=S)=[NH+]1 | 127 ± 9 | 121 ± 9 |
| O=CC1CC/C(=N/S)N1 | 271 ± 9 | -135 ± 9 |

**CN1C(=O)OC1S**

| product | barrier (kJ/mol) | reaction energy (kJ/mol) |
|---|---|---|
| C/N=C\S.O=C=O | 110 ± 2 | -56 ± 2 |
| C/N=C/S.O=C=O | 143 ± 2 | -55 ± 2 |
| CNC=S.O=C=O | 155 ± 2 | -104 ± 2 |
| CN=C=O.O=CS | 159 ± 2 | 19 ± 2 |
| CN(C=S)C(=O)O | 172 ± 2 | -90 ± 2 |